Computed reactions, easiest found (gas phase, electronic energies; products apart; closed-shell steps only; machine-learned potential)

Start: Nc1[nH]oc(=O)c1F

| product | barrier (kJ/mol) | reaction energy (kJ/mol) |
|---|---|---|
| N=C(N)C1(F)OC1=O | 161 ± 9 | -37 ± 2 |
| N/C(=N/O)C(F)=C=O | 229 ± 2 | 116 ± 2 |
| N=C1[NH2+]OC([O-])=C1F | 262 ± 2 | 140 ± 2 |
| Nc1noc(O)c1F | 438 ± 2 | 13 ± 2 |


Start: CCC/C=N/C/C=C/N

| product | barrier (kJ/mol) | reaction energy (kJ/mol) |
|---|---|---|
| CCC/C=N/CCC=N | 278 ± 3 | -8 ± 3 |
| C=CC=N.CCCC=N | 289 ± 3 | 68 ± 3 |
| C#CN.C=NCCCC | 317 ± 3 | 188 ± 3 |